Loss of hydrogen chloride, calculated barrier and reaction energy (gas phase, electronic energies; products apart; closed-shell steps only)

barrier, reaction energy in kJ/mol
CCCOC(=O)C(C)Cl>>C=CC(=O)OCCC.Cl  253 ± 3  +72 ± 3
NC(=O)[C@H]1C[C@@H]1Cl>>Cl.NC(=O)C1=CC1  335 ± 2  +188 ± 2
CC(N)Cl>>CC=N.Cl  107 ± 1  +77 ± 1
C=NC(Cl)(/C=C/C)CC>>C=NC(=C=CC)CC.Cl  183 ± 3  +132 ± 3
CC[C@H]1C[C@@H]1Cl>>CCC1=CC1.Cl  324 ± 2  +169 ± 2
FC(CBr)/N=C\Cl>>Cl.F[C@H]1N=C[C@@H]1Br  359 ± 2  +107 ± 2
OC[C@](Br)([C@H]1BC1)[C@H](S)Cl>>Cl.OC[C@@](Br)(C=S)[C@H]1BC1  180 ± 3  +65 ± 3
CC(=O)C(N)CCl>>C=C(N)C(C)=O.Cl  258 ± 2  +41 ± 2
N[C@H](CCl)[C@H]1CO1>>C1N[C@H]1[C@H]1CO1.Cl  244 ± 2  +124 ± 2
C=C1[C@H]2C[C@]1([C@H](O)Cl)C[C@@H]2F>>C=C1[C@H]2C[C@]1(C=O)C[C@@H]2F.Cl  137 ± 3  +53 ± 3
C[Si](C)(C)[C@H]1C[C@@H]1Cl>>C[Si](C)(C)C1=CC1.Cl  290 ± 2  +156 ± 2
CCCC(=O)CCCl>>C=CC(=O)CCC.Cl  258 ± 2  +77 ± 2
FC(F)(F)O[C@H]1C[C@@H]1Cl>>Cl.FC(F)(F)OC1C=C1  333 ± 3  +148 ± 3
NC[C@H]1C[C@@H]1CCl>>C=C1CC1CN.Cl  301 ± 2  +125 ± 2
BC(O)/C(C)=C(/C)Cl>>BC(O)C(C)=C=C.Cl  276 ± 2  +134 ± 2